Easiest reactions found, calculated (gas phase, no zero-point energy; reactants and products apart)

# CN1SC1=S.O=C1C=NC1F

| product | reaction energy (kcal/mol) | barrier (kcal/mol) |
|---|---|---|
| C/N=C1\S[C@H]2C(=O)[C@H](F)N2S1 | -49.4 ± 0.8 | -0.8 ± 0.8 |
| CN1C(=S)SN2[C@H]1C(=O)[C@H]2F | -57.0 ± 0.8 | 33.8 ± 2.1 |
| CN1S[C@]1(S)[C@@H]1N=C(F)C1=O | -25.5 ± 0.8 | 36.0 ± 0.8 |

---

# CC(=C(S)S)N(C)C

| product | reaction energy (kcal/mol) | barrier (kcal/mol) |
|---|---|---|
| CC(=C=S)N(C)C.S | 23.3 ± 0.6 | 46.0 ± 0.6 |
| C/C(=C(/[S-])[SH2+])N(C)C | 43.2 ± 0.6 | 46.0 ± 0.6 |
| C=C(C(=S)S)N(C)C.[H][H] | 24.9 ± 0.6 | 53.1 ± 0.6 |